Easiest reactions found, calculated (gas phase, no zero-point energy; reactants and products apart; closed-shell steps only; from a machine-learned potential)

product, barrier, reaction energy (kcal/mol)

Reactions of C=C/C=C/CCl.CO
C/C=C\C(CCl)OC	50.3 ± 0.6	-13.8 ± 0.6  (addition)
Reactions of C=C/C=C/Cc1ccccc1.N
NC/C=C\CCc1ccccc1	43.6 ± 0.8	-8.7 ± 0.8  (addition)
Reactions of C/C(Br)=C/CC(=O)O
C=CC(C)Br.O=C=O	49.7 ± 0.6	-3.3 ± 0.6  (loss of carbon dioxide)
CC1(Br)CCC(=O)O1	73.2 ± 0.6	-10.2 ± 0.6
C/C=C(/C)Br.O=C=O	75.7 ± 0.6	-5.6 ± 0.6  (loss of carbon dioxide)
Reactions of CN1CCNC1F
CN1C=NCC1.F	24.4 ± 0.5	7.8 ± 0.5  (loss of hydrogen fluoride)
CNCC/N=C\F	65.6 ± 0.5	13.4 ± 0.5
CNCC/N=C/F	66.0 ± 0.6	13.7 ± 0.5
CN1C[C@H]2N[C@H]21.F	74.3 ± 0.5	52.6 ± 0.5  (loss of hydrogen fluoride)
C[NH+]1C[CH-]NC1F	84.3 ± 0.5	78.0 ± 0.5  (hydrogen shift)
C1=NCCN1.CF	85.0 ± 0.5	17.0 ± 0.5  (loss of fluoromethane)
CN1[CH-]C[NH2+]C1F	86.7 ± 0.5	79.0 ± 0.5  (hydrogen shift)
CN(C=N)CCF	99.1 ± 0.5	8.0 ± 0.5
Reactions of C=C/C=C\C#CC.C=COC
C=C[C@H]1C=C=C(C)C[C@@H]1OC	31.6 ± 0.5	-5.9 ± 0.4  ([4+2] cycloaddition)
C=C[C@H]1C=C=C(C)[C@H](OC)C1	37.3 ± 0.4	-7.0 ± 0.4  ([4+2] cycloaddition)
Reactions of C=NC(C)(N)O.N=B/N=C(\Cl)Br
CC(N)(O)NC/N=B/N=C(\Cl)Br	44.7 ± 0.8	-13.9 ± 0.8  (addition)
Reactions of C/C(O)=C(/C)C(C)(C)CP
C[C@H]1C(C)(C)CP[C@]1(C)O	49.2 ± 2.1	-19.5 ± 0.7
C.CC(=C=O)C(C)(C)CP	90.5 ± 0.7	9.7 ± 0.7  (loss of methane)
Reactions of C=C/C=C/F.c1ccncc1
F/C=C/[C@H]1C[C@@H]2C=C[C@H]1C=N2	31.0 ± 0.8	-1.8 ± 0.8  ([4+2] cycloaddition)
C=C[C@H]1[C@H]2C=C[C@H](N=C2)[C@@H]1F	34.7 ± 0.8	-2.4 ± 0.8  ([4+2] cycloaddition)
F[C@H]1C=CC[C@@H]2C=CN=C[C@H]12	36.5 ± 0.8	-11.6 ± 0.8  ([4+2] cycloaddition)
F[C@H]1C=CC[C@@H]2C=CC=N[C@H]12	37.6 ± 0.8	-13.2 ± 0.8  ([4+2] cycloaddition)
FC/C=C\Cc1ccccn1	45.9 ± 2.1	-22.3 ± 0.8  (addition)
Reactions of C[C@H]1C[C@H](C=S)SN1
CC1C/C(=C\S)SN1	58.2 ± 0.6	-1.8 ± 0.6  ([1,3] hydrogen shift)
C/C=C\C(C=S)SN	79.0 ± 0.6	14.6 ± 0.6
S=CC1CCCNS1	118.8 ± 0.7	0.8 ± 0.6
Reactions of Br.C=C/C=C/C#N
C/C=C\C(Br)C#N	25.9 ± 0.5	-10.6 ± 0.5  (addition)
C=C/C=C/C(=N)Br	31.5 ± 0.5	-6.7 ± 0.5  (addition)
CC(Br)/C=C/C#N	34.4 ± 2.1	-17.8 ± 0.5  (addition)
C/C=C/C(Br)C#N	38.7 ± 0.5	-12.4 ± 0.5  (addition)
N#C/C=C/CCBr	41.8 ± 0.5	-16.4 ± 0.5  (addition)
C=CCC(Br)C#N	48.8 ± 0.6	-10.5 ± 0.5  (addition)
Reactions of C/C=C/CCl.CCO
CCOC(C)CCCl	50.3 ± 0.6	-18.2 ± 0.6  (addition)
CCOC(CC)CCl	55.3 ± 0.6	-17.2 ± 0.6  (addition)
CC[C@H](CCl)[C@@H](C)O	81.9 ± 0.6	-24.5 ± 0.6
C[C@H](O)[C@H](C)CCCl	82.5 ± 0.6	-25.2 ± 0.6  (addition)
Reactions of CC/C=C/C=C\CCO
C=CC/C=C/CC.C=O	50.9 ± 0.4	25.3 ± 0.4  (loss of formaldehyde)
CC[C@H]1C=C[C@H]1CCO	52.0 ± 0.4	14.3 ± 0.4  (ring closure (ring of 4))
C=C/C=C\C=C\CC.O	72.6 ± 0.4	8.9 ± 0.4  (loss of water)
C=C/C=C\C(CC)CO	73.0 ± 2.0	2.9 ± 0.4  ([1,5] shift of a group)
CC[C@H]1CC=CC[C@@H]1O	97.8 ± 0.4	-18.2 ± 0.4